Loss of acetylene, calculated barrier and reaction energy (gas phase, no zero-point energy; products apart; closed-shell steps only; ±0.6 kcal/mol)

(barrier, reaction energy; kcal/mol)
C#CC(O)Cl → C#C.O=CCl: 83, 9
C=COC(=O)ONS → C#C.O=C(O)ONS: 60, 29
C#CC1(O)CSC=N1 → C#C.O=C1CSC=N1: 70, 6
C#C/C(Br)=C(\C)OC=C → C#C.C#CC(Br)C(C)=O: 61, 23
BCOCC(=C=CC=C)OC → BCOCC(C#C)OC.C#C: 80, 48
C#C/C(Br)=C(\C)OC=C → C#C.C#C/C(Br)=C(\C)O: 80, 24